Calculated reaction energies (gas phase, no zero-point energy; reactants and products apart; machine-learned potential, ±0.6 kcal/mol)

reaction, reaction energy (kcal/mol)
C=CC(C)OC(=O)C=N>>C/C=C/COC(=O)C=N  0.7
C=CC(C)OC(=O)C=N>>C=CC=C.N=CC(=O)O  14.8
C=CC(C)OC(=O)C=N>>CC1=CCNCC(=O)O1  -4.3
C=CC(C)OC(=O)C=N>>C=C=CC.N=CC(=O)O  27.6
C=CC(C)OC(=O)C=N>>C[C@@H]1OC(=O)[C@@H]2NC[C@H]12  -4.4
C=CC(C)OC(=O)C=N>>C=CC(C)OC(O)=C=N  46.2
CN[C@@H]1CON1[C@H](C)Cl>>C=CN1OCC1NC.Cl  21.2
CN[C@@H]1CON1[C@H](C)Cl>>C=O.CN/C=N/C(C)Cl  -35.6
CN[C@@H]1CON1[C@H](C)Cl>>CN[C-]1C[OH+]N1C(C)Cl  88.0
CCN1C=N1.ClC1=CCCC1>>CCN1CN1C1(Cl)C=CCC1  -35.4
CC(S)SCCN>>CC=S.NCCS  20.4
CC(S)SCCN>>C=CSCCN.S  20.4
CC(S)SCCN>>C=CSC(C)S.N  14.2
CC(S)SCCN>>C=CN.CC(S)S  19.1
CC(S)SCCN>>C=N.CSC(C)S  21.4
CC(S)SCCN>>NCCSCCS  2.5